Isomers, calculated energies in kcal/mol (gas phase, no zero-point energy; best shapes found; ±0.7 kcal/mol)

C=N[C@@](C)(P)SC[C@@H](C)O  0.0
C[C@@H]1CSP[C@@H](C)N(C)O1  8.5
C[C@@H]1CS[C@](C)(P)N(C)O1  22.8
CC(=P)N(C)OC(C)CS  33.2
C/C=C/SC(C)(P)N(C)O  34.9
C=C(P)N(C)OC(C)CS  39.0